Calculated reactions, lowest barriers found (gas phase, no zero-point energy; products in contact; ±0.6 kcal/mol)

reaction, reaction energy, barrier (kcal/mol)
O=[N+](OCO)OC[SiH3]>>O=NOC[SiH3].OC=[OH+],-38.3,48.4